Calculated reactions, lowest barriers found (electronic energies, gas phase; reactants and products apart; closed-shell steps only; from a machine-learned potential)

{
 "reactant": "C#COOC=O.CNC(C)CS",
 "reactions_kcal_mol": [
  {
   "product": "C#COO[C@@H](O)N(C)[C@H](C)CS",
   "reaction_energy": -7.1,
   "barrier": 34.9,
   "error": 0.9,
   "type": "addition"
  },
  {
   "product": "C#COO[C@@H](O)SC[C@@H](C)NC",
   "reaction_energy": -4.2,
   "barrier": 42.9,
   "error": 0.8,
   "type": "addition"
  }
 ]
}
{
 "reactant": "CO/C=C/C[SiH3]",
 "reactions_kcal_mol": [
  {
   "product": "C/[O+]=C\\CC[SiH2-]",
   "reaction_energy": 56.8,
   "barrier": 63.7,
   "error": 2.0,
   "type": "[1,3] hydrogen shift"
  },
  {
   "product": "CC(C=O)C[SiH3]",
   "reaction_energy": -18.1,
   "barrier": 75.8,
   "error": 2.0,
   "type": "[1,3] shift of a group"
  },
  {
   "product": "COCC1C[SiH2]1",
   "reaction_energy": 12.8,
   "barrier": 83.8,
   "error": 0.4
  }
 ]
}
{
 "reactant": "C=CC(C(=C)C)S(C)=O",
 "reactions_kcal_mol": [
  {
   "product": "C=C(C)/C=C/C.C=S=O",
   "reaction_energy": 9.9,
   "barrier": 37.1,
   "error": 0.6
  },
  {
   "product": "C=CC(C(=C)C)[S+]([CH2-])O",
   "reaction_energy": 28.5,
   "barrier": 51.2,
   "error": 0.7,
   "type": "[1,3] hydrogen shift"
  },
  {
   "product": "C=CC(C(=C)[CH2-])[S+](C)O",
   "reaction_energy": 58.6,
   "barrier": 63.0,
   "error": 0.6,
   "type": "[1,5] hydrogen shift"
  }
 ]
}
{
 "reactant": "O=C=C([S-])C#[O+]",
 "reactions_kcal_mol": [
  {
   "product": "O=C=C1SC1=O",
   "reaction_energy": -5.5,
   "barrier": 0.5,
   "error": 0.6,
   "type": "ring closure (ring of 3)"
  }
 ]
}